Calculated start, saddle point and product (electronic energies, gas phase; ±0.6 kcal/mol)

CC(=N)/C(O)=C(/C)O → CC(=O)/C(O)=C(/C)N ([1,5] hydrogen shift)

Reactant (Å):
C -1.12 -1.48 1.63
C -0.06 -0.53 1.14
N 0.94 -0.13 1.85
C -0.19 -0.04 -0.22
O -1.30 -0.46 -0.95
C 0.66 0.88 -0.76
C 0.52 1.45 -2.12
O 1.71 1.35 -0.09
H -1.10 -2.40 1.06
H -2.11 -1.04 1.50
H -0.95 -1.71 2.68
H 0.92 -0.53 2.79
H -1.06 -1.22 -1.48
H -0.39 1.12 -2.60
H 1.38 1.17 -2.73
H 0.52 2.54 -2.05
H 1.70 0.91 0.81

Transition state (Å), 3 kcal/mol above it:
C -0.70 -1.50 1.78
C 0.18 -0.59 0.99
N 1.40 -0.28 1.36
C -0.30 -0.01 -0.22
O -1.61 -0.27 -0.61
C 0.49 0.89 -0.91
C 0.02 1.59 -2.14
O 1.69 1.18 -0.50
H -1.64 -1.00 2.01
H -0.21 -1.80 2.70
H -0.94 -2.39 1.20
H 1.71 -0.67 2.24
H -1.61 -1.00 -1.23
H 0.66 1.31 -2.98
H -1.01 1.36 -2.37
H 0.13 2.67 -2.00
H 1.82 0.53 0.50

Product (Å), at -5 kcal/mol:
C -0.58 -1.70 1.56
C 0.23 -0.64 0.89
N 1.44 -0.37 1.43
C -0.23 0.01 -0.23
O -1.50 -0.30 -0.71
C 0.49 1.10 -0.86
C -0.19 1.80 -2.00
O 1.61 1.45 -0.48
H -1.64 -1.52 1.41
H -0.36 -1.74 2.62
H -0.34 -2.68 1.13
H 1.66 -0.74 2.34
H -1.42 -0.90 -1.45
H -0.31 1.12 -2.85
H -1.18 2.13 -1.72
H 0.43 2.64 -2.30
H 1.97 0.38 1.02

Bond lengths, start to saddle to product (Å; atoms in order): O8–H17 1.00, 1.20, 1.87; N3–H17 1.66, 1.26, 1.01